Computed reactions and barriers (gas phase, no zero-point energy; products apart)

C(=[CH2:1])[N:2]1C[CH:3]([SH:4])[S:5]1 → C(/[CH2:1][SH:4])=[N:2]/C[CH:3]=[S:5] (rearrangement): broken N2–S5, C3–S4; formed C1–S4; activation energy 39.2 ± 2.1 kcal/mol, energy change -10.5 ± 0.5 kcal/mol

C=CN1C[CH:1]([SH:2])[S:3]1 → C=CN(C[CH:1]=[S:2])[SH:3] (rearrangement): broken C1–S3, S2–H4; formed S3–H4; activation energy 40.5 ± 0.5 kcal/mol, energy change -0.5 ± 0.5 kcal/mol

C=CN1S[CH:2]([SH:3])[CH2:1]1 → C=CN(S[CH:2]=[S:3])[CH3:1] (rearrangement): broken C1–C2, S3–H4; formed C1–H4; activation energy 75.0 ± 0.5 kcal/mol, energy change -8.2 ± 0.5 kcal/mol

C/C(=[N:1]\C)[C:2](C)(C(=O)Br)[O:3][CH3:4] → C/C([NH:1]C)=[C:2](/C)C(=O)Br.[O:3]=[CH2:4] (loss of formaldehyde): broken C2–O3, C4–H5; formed N1–H5; activation energy 54.7 ± 0.8 kcal/mol, energy change +6.2 ± 0.8 kcal/mol

C/N=C(\C)[C:1](C)(C(Br)=[O:4])[O:2][CH3:3] → C/N=C(C)/[C:1](C)=C(\Br)[OH:4].[O:2]=[CH2:3] (loss of formaldehyde): broken C1–O2, C3–H5; formed O4–H5; activation energy 63.3 ± 0.8 kcal/mol, energy change +28.6 ± 0.8 kcal/mol

C/C(=[N:1]\C)[C:2](C)(C(=O)Br)[O:3][CH3:4] → C/C([NH:1]C)=[C:2](\C)C(=O)Br.[O:3]=[CH2:4] (loss of formaldehyde): broken C2–O3, C4–H5; formed N1–H5; activation energy 65.0 ± 0.8 kcal/mol, energy change +2.4 ± 0.8 kcal/mol